Calculated reactions, lowest barriers found (electronic energies, gas phase; products apart; closed-shell steps only)

Reactions of CN(C=N)C(=O)C=O
* CN1C=NC(O)C1=O, Ea = 38.9 ± 0.6 kcal/mol, ΔE = -9.0 ± 0.6 kcal/mol
* C#N.C/N=C(/O)C=O, Ea = 39.1 ± 0.6 kcal/mol, ΔE = 25.3 ± 0.6 kcal/mol
* C#N.C/N=C(\O)C=O, Ea = 58.6 ± 0.6 kcal/mol, ΔE = 18.6 ± 0.6 kcal/mol
* CN([C]O)C=N.[C-]#[O+], Ea = 60.5 ± 0.6 kcal/mol, ΔE = 33.8 ± 0.6 kcal/mol
* CN(C=N)C=O.[C-]#[O+], Ea = 63.5 ± 0.6 kcal/mol, ΔE = -3.6 ± 0.6 kcal/mol
* CN(C=[NH2+])C([O-])=C=O, Ea = 63.9 ± 0.6 kcal/mol, ΔE = 44.2 ± 0.6 kcal/mol
* C#N.CNC(=O)C=O, Ea = 76.9 ± 0.6 kcal/mol, ΔE = 7.7 ± 0.6 kcal/mol


Reactions of C=C/C=N\C=C\C
* CC1C=NC=CC1, Ea = 30.1 ± 0.5 kcal/mol, ΔE = -18.2 ± 0.5 kcal/mol
* C[C@H]1[C@@H]2CC=CN12, Ea = 46.7 ± 2.1 kcal/mol, ΔE = -0.8 ± 0.5 kcal/mol


Reactions of CC(C)(S)C(=C=S)C(C)(S)Br
* Br.CC(=S)C(=C=S)C(C)(C)S, Ea = 23.0 ± 0.8 kcal/mol, ΔE = 4.0 ± 0.8 kcal/mol
* C/C(S)=C(/C(=S)Br)C(C)(C)S, Ea = 30.3 ± 0.8 kcal/mol, ΔE = -5.7 ± 0.8 kcal/mol
* CC(C)(S)C1=C(S)SC1(C)Br, Ea = 44.2 ± 0.8 kcal/mol, ΔE = -10.7 ± 0.8 kcal/mol
* CC(S)(Br)C1=C(S)SC1(C)C, Ea = 45.1 ± 0.8 kcal/mol, ΔE = -11.6 ± 0.8 kcal/mol
* CC(C)=S.CC(S)(Br)C#CS, Ea = 45.2 ± 0.8 kcal/mol, ΔE = 30.9 ± 0.8 kcal/mol
* CC(C)(S)[C@H]1C(=S)S[C@@]1(C)Br, Ea = 47.9 ± 0.8 kcal/mol, ΔE = -19.8 ± 0.8 kcal/mol
* CC(=S)Br.CC(C)(S)C#CS, Ea = 48.0 ± 0.8 kcal/mol, ΔE = 27.8 ± 0.8 kcal/mol


Reactions of CC(C)(C)[C@H](N)N1C[C@H]1F
* CC(C)(C)/C=N/C(F)CN, Ea = 55.9 ± 0.7 kcal/mol, ΔE = -19.5 ± 0.7 kcal/mol
* C/C(F)=N\C(N)C(C)(C)C, Ea = 60.4 ± 2.1 kcal/mol, ΔE = -25.8 ± 0.7 kcal/mol
* CC(C)(C)C=N.FC1CN1, Ea = 61.7 ± 0.7 kcal/mol, ΔE = 18.1 ± 0.7 kcal/mol
* CC(C)(C)/C=N/CC(N)F, Ea = 62.0 ± 0.7 kcal/mol, ΔE = -22.4 ± 0.7 kcal/mol
* CC(C)C.N=CN1CC1F, Ea = 101.1 ± 0.7 kcal/mol, ΔE = 16.3 ± 0.7 kcal/mol